c1ccc(-c2ccccn2)cc1 with 6 partners: lowest calculated barriers found (gas phase, no zero-point energy; relative to separate molecules; from a machine-learned potential, ±4 kJ/mol)

| partner | products | barrier (kJ/mol) | reaction energy (kJ/mol) |
|---|---|---|---|
| methylborane | CBC1C=CC=C/C1=C1/CC=CC=N1 | 160 | 95 |
| silane | [SiH3]C1C=CCC(c2ccccc2)=N1 | 181 | 8 |
| hydrogen cyanide | C1=C[C@@H]2N=C[C@H]1C=C2c1ccccn1 | 187 | 92 |
| nitrone | CN(O)Cc1ccccc1-c1ccccn1 | 160 | -88 |
| hydrogen bromide | BrC1(c2ccccn2)C=CCC=C1 | 151 | 72 |
| methyl vinyl ether | CO[C@@H]1C[C@@H]2C=C[C@H]1C=C2c1ccccn1 | 155 | 10 |